Computed barriers for different R in [R]C1=CC1 with hydrogen sulfide (addition) (gas phase, electronic energies; relative to separate molecules; lowest routes found; machine-learned potential)

R = carbamoyl: NC(=O)C1=CC1.S → NC(=O)[C@@H]1C[C@H]1S

| R | barrier (kJ/mol) | reaction energy (kJ/mol) |
|---|---|---|
| 4-aminophenyl | 203 ± 3 | -169 ± 3 |
| hydroxymethyl | 174 ± 2 | -192 ± 2 |
| 4-chlorophenyl | 186 ± 4 | -173 ± 3 |
| 4-fluorophenyl | 198 ± 3 | -172 ± 3 |
| propynyl | 184 ± 9 | -183 ± 2 |
| isopropyl | 172 ± 2 | -188 ± 2 |
| carbamoyl | 176 ± 2 | -206 ± 2 |
| ethynyl | 183 ± 9 | -186 ± 2 |
| H | 165 ± 1 | -199 ± 1 |
| 2-thienyl | 205 ± 3 | -173 ± 3 |